Isomers, calculated energies in eV (gas phase, electronic energies; best shapes found; machine-learned potential, ±0.02 eV)

C/C(C=S)=C(/N)CON < C/C(=C\S)C(=N)CON < CC1=C(CON)NC1S < C[C@H]1C(CON)=[NH+][C@@H]1[S-]
0.00, 0.38, 1.17, 1.80

---

Cc1cc(C)c(F)o1 < C=C=CC(C)C(=O)F < C=C1CC1(C)C(=O)F < C=C=C/C(C)=C(\O)F < C=C(F)[C@H]1C(=O)[C@@H]1C < C#CCO/C(F)=C/C
0.00, 0.64, 0.80, 1.43, 1.68, 2.25

---

CC1(C)ON=C(O)C1=S < C=C(C)C(=S)C(=O)NO < C=C(C)C(=S)/C(O)=N\O < CC1=C([S-])C(O)=[N+](O)C1 < C=C(C)/C(S)=C(\O)N=O
0.00, 0.41, 0.79, 1.11, 1.25

---

CCC(N)(O)SN < CC(N)(CO)SN < C[C@H](N)[C@@H](O)SN < CC([NH3+])([CH-]O)SN
0.00, 0.17, 0.21, 3.12